Calculated reaction path (gas phase, electronic energies; ±0.03 eV)

C=C(C)[C@@](O)(Cl)[C@]1(F)CS1 → C=C(C)C(=O)C1(F)CS1.Cl (loss of hydrogen chloride)

18
reactant, positions in Å
C 0.5 -1.9 0.9
C 0.0 -0.7 0.9
C 0.1 0.2 2.2
C -0.6 -0.1 -0.3
O -0.9 -1.0 -1.3
Cl -2.2 0.7 0.1
C 0.2 1.0 -0.9
F 0.3 2.1 -0.1
C 0.2 1.3 -2.4
S 1.7 0.6 -1.8
H 0.9 -2.4 1.8
H 0.5 -2.5 -0.0
H 0.5 -0.4 3.0
H 0.8 1.0 2.0
H -0.9 0.6 2.5
H -1.4 -1.7 -0.9
H 0.2 2.4 -2.6
H -0.5 0.7 -3.0

18
transition state, 1.34 eV above the reactant
C 0.4 -2.0 1.2
C 0.1 -0.7 1.0
C -0.1 0.3 2.1
C 0.0 -0.3 -0.4
O -0.3 -1.2 -1.3
Cl -2.6 -0.2 -0.2
C 0.6 0.9 -1.0
F 1.0 1.8 -0.0
C 0.1 1.5 -2.3
S 1.8 0.7 -2.4
H 0.6 -2.3 2.2
H 0.6 -2.6 0.4
H -0.1 -0.2 3.0
H 0.6 1.1 2.1
H -1.1 0.8 1.9
H -1.3 -1.3 -1.0
H 0.1 2.6 -2.3
H -0.7 0.9 -2.7

18
product, 0.01 eV relative to the reactant
C -0.9 -1.2 1.7
C -0.0 -0.4 1.1
C 1.2 0.2 1.7
C -0.3 -0.0 -0.3
O -1.0 -0.7 -1.1
Cl -2.3 -3.5 -1.1
C 0.3 1.3 -0.9
F 0.2 2.3 0.0
C 0.2 1.6 -2.3
S 1.9 1.1 -1.7
H -0.7 -1.5 2.7
H -1.8 -1.5 1.2
H 1.4 -0.3 2.7
H 2.1 0.1 1.1
H 1.1 1.2 1.9
H -1.7 -2.4 -1.1
H 0.1 2.7 -2.5
H -0.3 0.9 -3.0

Changing bonds at start, saddle and product (Å; atoms numbered as listed): C4–Cl6 1.83, 2.66, 4.14; O5–H16 0.96, 1.04, 1.88; Cl6–H16 2.75, 1.87, 1.29